Computed reactions and barriers (gas phase, no zero-point energy; reactants and products apart; closed-shell steps only)

C[C:3](=C=[CH:4]C)[O:2]C=[CH2:1] → C[C:3]#C[CH:4](C)[CH2:1]C=[O:2] ([3,3] sigmatropic shift): broken O2-C3; formed C1-C4; activation energy 31.8 ± 0.3 kcal/mol, energy change -17.8 ± 0.3 kcal/mol

C=[CH:1][O:2][C:3](C)=C=[CH:4]C → C=[C:1]=[O:2].C[C:3]#C[CH2:4]C (loss of ketene): broken C1-H5, O2-C3; formed C4-H5; activation energy 50.0 ± 0.3 kcal/mol, energy change 4.0 ± 0.3 kcal/mol

CC=C=[C:3]([O:2]C=[CH2:1])[CH3:4] → C([CH3:1])=[O:2].CC=C=[C:3]=[CH2:4] (loss of acetaldehyde): broken O2-C3, C4-H5; formed C1-H5; activation energy 56.1 ± 0.4 kcal/mol, energy change 15.1 ± 0.4 kcal/mol

CC=[C:4]=C(O[CH:2]=[CH2:1])[CH3:3] → C/C=[C:4]1/C(=[CH2:3])O[CH:2]1[CH3:1] (rearrangement): broken C3-H5; formed C1-H5, C2-C4; activation energy 66.3 ± 0.3 kcal/mol, energy change -16.1 ± 0.3 kcal/mol

C/[CH:1]=C1\CC[CH:2](C=O)[O:3][CH2:4]1 → C[CH2:1]C(CC[C:2](C=O)=[O:3])=[CH2:4] (rearrangement): broken C2-H5, O3-C4; formed C1-H5; activation energy 54.0 ± 0.4 kcal/mol, energy change 0.4 ± 0.4 kcal/mol

C/C=C1\CC[CH:1](C=[O:2])[O:3][CH2:4]1 → C/C=C(\CC/[CH:1]=C\[OH:2])[CH:4]=[O:3] (rearrangement): broken C1-O3, C4-H5; formed O2-H5; activation energy 56.0 ± 0.4 kcal/mol, energy change 0.1 ± 0.4 kcal/mol

C/C=C1\CC[CH:1](C=[O:2])OC1 → C/C=C1\CC/[C:1](=C\[OH:2])OC1 ([1,3] hydrogen shift): broken C1-H3; formed O2-H3; activation energy 74.0 ± 0.4 kcal/mol, energy change 8.9 ± 0.4 kcal/mol

C/[CH:1]=C1/COC([CH:3]=[O:4])C[CH2:2]1 → C[C@H:1]1C2=[CH:2]C[C@H](OC2)[C@H:3]1[OH:4] (rearrangement): broken C2-H5; formed C1-C3, O4-H5; activation energy 75.2 ± 0.4 kcal/mol, energy change 43.7 ± 0.5 kcal/mol

O=CC1CC/C(=C\[CH3:1])[CH2:3][O:2]1 → O=CC(CCC(C=[CH2:1])=[CH2:3])[OH:2] (rearrangement): broken C1-H4, O2-C3; formed O2-H4; activation energy 86.7 ± 0.5 kcal/mol, energy change 10.5 ± 0.4 kcal/mol

O=CC1OC/C(=C/[CH3:1])[CH2:2][CH2:3]1 → O=CC(OCC(C=[CH2:1])=[CH2:2])[CH3:3] (rearrangement): broken C1-H4, C2-C3; formed C3-H4; activation energy 96.2 ± 0.4 kcal/mol, energy change 18.9 ± 0.4 kcal/mol

C[C:3]1=C(N2NO2)[NH:4]1.S=C=[C:1]=[C:2]1BC1 → C[C@@:3]1([C:1](=C=S)[C@@H:2]2BC2)C(N2NO2)=[N:4]1 (addition): broken N4-H5; formed C1-C3, C2-H5; activation energy -2.8 ± 2.2 kcal/mol, energy change -70.0 ± 2.2 kcal/mol

C[C:3]1=[C:4](N2NO2)N1.S=C=[C:1]=C1B[CH2:2]1 → C[C@:3]1(/[C:1](C#[S+])=C2[BH-]=[CH:2]\2)N[C@@H:4]1N1NO1 (addition): broken C2-H5; formed C1-C3, H5-C4; activation energy -0.3 ± 2.2 kcal/mol, energy change -106.7 ± 2.2 kcal/mol

N/[CH:1]=C1/S[NH:4][CH2:3][O:2]1 → N[CH2:1]C(S[N:4]=[CH2:3])=[O:2] (rearrangement): broken O2-C3, N4-H5; formed C1-H5; activation energy 49.2 ± 0.5 kcal/mol, energy change -6.2 ± 0.5 kcal/mol

N/[CH:1]=C1\O[CH2:2][NH:3][S:4]1 → N[CH2:1]C(O[CH:2]=[NH:3])=[S:4] (rearrangement): broken C2-H5, N3-S4; formed C1-H5; activation energy 60.6 ± 2.1 kcal/mol, energy change -5.4 ± 0.5 kcal/mol

C=C([SH:1])[N:2](COC)NC → C=C([S-:1])[NH+:2](COC)NC ([1,3] hydrogen shift): broken S1-H3; formed N2-H3; activation energy 31.8 ± 0.6 kcal/mol, energy change 13.9 ± 0.6 kcal/mol

COC[N:2](C(S)=[CH2:1])[NH:3][CH3:4] → COC/[N:2]=C(/S)[CH3:1].[NH:3]=[CH2:4] (fragmentation): broken N2-N3, C4-H5; formed C1-H5; activation energy 42.6 ± 0.6 kcal/mol, energy change -8.3 ± 0.6 kcal/mol

CNN(COC)C(=[CH2:1])[SH:2] → CNN(COC)C([CH3:1])=[S:2] ([1,3] hydrogen shift): broken S2-H3; formed C1-H3; activation energy 43.4 ± 0.6 kcal/mol, energy change -20.2 ± 0.6 kcal/mol

CNN(COC)[C:2](=[CH2:1])[SH:3] → CNN(COC)[CH:2]1[CH2:1][S:3]1 (rearrangement): broken S3-H4; formed C1-S3, C2-H4; activation energy 62.6 ± 2.1 kcal/mol, energy change 0.6 ± 0.6 kcal/mol

CN[N:2](C(S)=[CH2:1])[CH2:3][O:4][CH3:5] → CN/[N:2]=C(\S)[CH2:1][CH3:5].[CH2:3]=[O:4] (loss of formaldehyde): broken N2-C3, O4-C5; formed C1-C5; activation energy 76.8 ± 0.6 kcal/mol, energy change -6.8 ± 0.6 kcal/mol

CC(C)C1CC[N:1]([CH3:2])[O:3]1 → CC(C)C(CC[N:1]=[CH2:2])[OH:3] (rearrangement): broken N1-O3, C2-H4; formed O3-H4; activation energy 56.5 ± 0.6 kcal/mol, energy change -24.8 ± 0.6 kcal/mol

CC1(C)C(=[CH2:1])[N:2]1[CH2:3][OH:4] → CC1(C)C([CH3:1])=[N:2]1.[CH2:3]=[O:4] (loss of formaldehyde): broken N2-C3, O4-H5; formed C1-H5; activation energy 34.6 ± 0.6 kcal/mol, energy change 10.8 ± 0.6 kcal/mol

C=C1C(C)(C)[N:1]1[CH2:2][OH:3] → C=C1C(C)(C)[NH:1]1.[CH2:2]=[O:3] (loss of formaldehyde): broken N1-C2, O3-H4; formed N1-H4; activation energy 46.1 ± 0.6 kcal/mol, energy change 17.7 ± 0.6 kcal/mol

C=C1[N:1](CO)[C:2]1(C)[CH3:3] → C=C([NH:1]CO)[C:2](C)=[CH2:3] (rearrangement): broken N1-C2, C3-H4; formed N1-H4; activation energy 50.3 ± 0.6 kcal/mol, energy change -22.4 ± 0.6 kcal/mol

C=[C:1]1C(C)(C)[N:2]1[CH2:3][OH:4] → C=[C:1](C(C)(C)[N:2]=[CH2:3])[OH:4] (rearrangement): broken C1-N2, C3-O4; formed C1-O4; activation energy 61.4 ± 0.6 kcal/mol, energy change -21.6 ± 0.6 kcal/mol

C[C:1]1(C)[C@H:2]2[C:3](=N)[C@@H:4]12 → C[C:1](C)=[CH:2][CH:4]=[C:3]=N (rearrangement): broken C1-C4, C2-C3; activation energy 41.3 ± 0.5 kcal/mol, energy change -23.4 ± 0.5 kcal/mol

CC1(C)[C@H]2[C@@H:1]1[C:2]2=[NH:3] → CC1(C)C([C:2]#[N:3])[CH2:1]1 (rearrangement): broken C1-C2, N3-H4; formed C1-H4; activation energy 66.7 ± 0.5 kcal/mol, energy change -41.6 ± 0.5 kcal/mol

CC1(C)[C@H]2C(=[NH:1])[C@H:2]21 → CC1(C)C2C([NH2:1])=[C:2]21 ([1,3] hydrogen shift): broken C2-H3; formed N1-H3; activation energy 82.6 ± 0.5 kcal/mol, energy change 22.5 ± 0.5 kcal/mol

C1C2C(N=[S:1])=[C:2]12.CCCSC[OH:3] → CCCSC[O:3][S:1]/N=C1/[C@@H]2C[C@H:2]12 (addition): broken O3-H4; formed S1-O3, C2-H4; activation energy 5.2 ± 2.2 kcal/mol, energy change -54.1 ± 2.2 kcal/mol

CCCSC[OH:3].S=NC1=[C:1]2C[CH:2]12 → CCCSC[OH+:3][C:1]1=C(N=S)[CH-:2]C1 (two become one): broken C1-C2; formed C1-O3; activation energy 7.4 ± 2.2 kcal/mol, energy change 6.1 ± 2.2 kcal/mol

O[C:1]12[CH-][S+:2]1[NH:3]2 → O[C:1](C=[S:2])=[NH:3] (rearrangement): broken C1-S2, S2-N3; activation energy 22.8 ± 2.0 kcal/mol, energy change -27.1 ± 0.4 kcal/mol

[CH-]1[C:2]2([OH:1])[S+:3]1[NH:4]2 → C(=[C:2]=[O:1])[S:3][NH2:4] (rearrangement): broken O1-H5, C2-S3, C2-N4; formed N4-H5; activation energy 53.5 ± 0.3 kcal/mol, energy change -14.1 ± 0.4 kcal/mol

N1[C:2]2([OH:1])[CH-:3][S+:4]12 → N1[C:2](=[O:1])[CH2:3][S:4]1 (rearrangement): broken O1-H5, C2-S4; formed C3-H5; activation energy 56.1 ± 0.3 kcal/mol, energy change -24.9 ± 0.4 kcal/mol

C[C@H](Cl)C#C[C@:1]1(N)N[S:2]1 → CC(Cl)C#C/[C:1](N)=[NH+]/[S-:2] (ring opening): broken C1-S2; activation energy 14.3 ± 0.6 kcal/mol, energy change -17.5 ± 0.6 kcal/mol

C[C@H](Cl)C#C[C@:1]1(N)N[S:2]1 → CC(Cl)C#C/[C:1](N)=[NH+]\[S-:2] (ring opening): broken C1-S2; activation energy 19.4 ± 0.6 kcal/mol, energy change -6.7 ± 0.6 kcal/mol

C[C@H](Cl)C#C[C@@:1]1(N)S[NH:2]1 → CC(Cl)C#C[C-:1](N)[S+]=[NH:2] (ring opening): broken C1-N2; activation energy 29.7 ± 0.7 kcal/mol, energy change 0.9 ± 0.6 kcal/mol

C[C@H](Cl)C#C[C@:1]1([NH2:2])[NH:3][S:4]1 → CC(Cl)C#C[C:1](=[NH:2])[NH2+:3][S-:4] (rearrangement): broken C1-S4, N2-H5; formed N3-H5; activation energy 48.3 ± 0.7 kcal/mol, energy change 9.2 ± 0.6 kcal/mol

C[C@H](Cl)C#C[C@@:1]1([NH2:2])S[NH:3]1 → CC(Cl)C#C[C:1]1=[N:3]S1.[NH3:2] (loss of ammonia): broken C1-N2, N3-H4; formed N2-H4; activation energy 52.9 ± 0.6 kcal/mol, energy change 22.8 ± 0.6 kcal/mol

N[C@@]1(C#C[C@H:2]([CH3:1])[Cl:3])NS1 → NC1(C#C[CH:2]=[CH2:1])NS1.[ClH:3] (loss of hydrogen chloride): broken C1-H4, C2-Cl3; formed Cl3-H4; activation energy 56.7 ± 0.6 kcal/mol, energy change 17.2 ± 0.6 kcal/mol

CS/C(=[CH:1]\N)[S:2][C:3](=O)[CH3:4] → CSC([CH2:1]N)=[S:2].O=[C:3]=[CH2:4] (loss of ketene): broken S2-C3, C4-H5; formed C1-H5; activation energy 63.4 ± 0.6 kcal/mol, energy change 30.2 ± 0.6 kcal/mol

CS/[C:1](=[CH:2]\N)[S:3][C:4](=O)[CH3:5] → CS[C@@H:1]1[C@H:2](N)[S:3]1.O=[C:4]=[CH2:5] (loss of ketene): broken S3-C4, C5-H6; formed C1-H6, C2-S3; activation energy 66.8 ± 0.7 kcal/mol, energy change 37.1 ± 0.6 kcal/mol

CC(=O)S/C(=C/[NH2:3])[S:2][CH3:1] → CC(=O)SC(C=[NH:3])=[S:2].[CH4:1] (loss of methane): broken C1-S2, N3-H4; formed C1-H4; activation energy 67.5 ± 0.6 kcal/mol, energy change 22.1 ± 0.6 kcal/mol

CC(=O)S/[C:3](=C/[NH2:4])[S:2][CH3:1] → CC(=O)S[C:3](C=[NH:4])([CH3:1])[SH:2] (rearrangement): broken C1-S2, N4-H5; formed C1-C3, S2-H5; activation energy 68.3 ± 0.7 kcal/mol, energy change 4.8 ± 0.6 kcal/mol

CS/C(=C\N)SC([CH3:1])=[O:2] → CS/C(=C\N)SC(=[CH2:1])[OH:2] ([1,3] hydrogen shift): broken C1-H3; formed O2-H3; activation energy 70.4 ± 0.6 kcal/mol, energy change 18.3 ± 0.6 kcal/mol